[R]CC(=O)C(=O)O: calculated barriers against R (gas phase, no zero-point energy; lowest routes found; ±0.5 kcal/mol)

R = chloromethyl: O=C(O)C(=O)CCCl → O=C1OC1(O)CCCl

barrier, kcal/mol
CC(=O)NCC(=O)C(=O)O → CC(=O)NCC1(O)OC1=O: 33
O=C(O)C(=O)CO → O=C1OC1(O)CO: 34
O=C(O)C(=O)CB(O)O → O=C1OC1(O)CB(O)O: 35
O=C(O)C(=O)CC1CCC1 → O=C1OC1(O)CC1CCC1: 35
O=C(O)C(=O)CCF → O=C1OC1(O)CCF: 35
CC(C)CC(=O)C(=O)O → CC(C)CC1(O)OC1=O: 35
O=C(O)C(=O)CCCl → O=C1OC1(O)CCCl: 35
O=C(O)C(=O)CC1CC1 → O=C1OC1(O)CC1CC1: 36
O=C(O)C(=O)Cc1ccco1 → O=C1OC1(O)Cc1ccco1: 36
CCC(=O)C(=O)O → CCC1(O)OC1=O: 36
CC(=O)C(=O)O → CC1(O)OC1=O: 36
O=C(O)CC(=O)C(=O)O → O=C(O)CC1(O)OC1=O: 36
C=CCC(=O)C(=O)O → C=CCC1(O)OC1=O: 36
C=CCCC(=O)C(=O)O → C=CCCC1(O)OC1=O: 36
CN(C)CC(=O)C(=O)O → CN(C)CC1(O)OC1=O: 36
COC(=O)CC(=O)C(=O)O → COC(=O)CC1(O)OC1=O: 37
CC(=O)CCC(=O)C(=O)O → CC(=O)CCC1(O)OC1=O: 37
O=C(O)C(=O)CCl → O=C1OC1(O)CCl: 37
CC#CCC(=O)C(=O)O → CC#CCC1(O)OC1=O: 37
O=C(O)C(=O)Cc1cccs1 → O=C1OC1(O)Cc1cccs1: 37
O=C(O)C(=O)CF → O=C1OC1(O)CF: 37
NCC(=O)C(=O)O → NCC1(O)OC1=O: 37
NC(=O)CC(=O)C(=O)O → NC(=O)CC1(O)OC1=O: 37
O=C(O)CCC(=O)C(=O)O → O=C(O)CCC1(O)OC1=O: 37
O=C(O)C(=O)COc1ccccc1 → O=C1OC1(O)COc1ccccc1: 38
O=C(O)C(=O)CC(F)F → O=C1OC1(O)CC(F)F: 38
CSCC(=O)C(=O)O → CSCC1(O)OC1=O: 38
CC(=O)CC(=O)C(=O)O → CC(=O)CC1(O)OC1=O: 38
N#CCC(=O)C(=O)O → N#CCC1(O)OC1=O: 39
O=C(O)C(=O)CC(F)(F)F → O=C1OC1(O)CC(F)(F)F: 39